Computed reactions, easiest found (electronic energies, gas phase; relative to separate molecules; products apart, ions in contact; closed-shell steps only)

C[Si](C)(C)C1CSCS1
  C=S.C[Si](C)(C)CC=S   energy change 40.9 ± 0.7 kcal/mol, activation energy 62.6 ± 0.6 kcal/mol
  [CH2-][S+]1SCC1[Si](C)(C)C   energy change 44.7 ± 0.6 kcal/mol, activation energy 69.8 ± 2.2 kcal/mol
  C1SS1.C=C[Si](C)(C)C   energy change 38.0 ± 0.6 kcal/mol, activation energy 71.8 ± 2.1 kcal/mol
  C[Si](C)(C)/C=C/SCS   energy change 17.7 ± 0.7 kcal/mol, activation energy 72.5 ± 0.6 kcal/mol
  C1=CSCS1.C[SiH](C)C   energy change 31.9 ± 0.6 kcal/mol, activation energy 89.8 ± 0.6 kcal/mol
  C1CSCS1.C=[Si](C)C   energy change 54.6 ± 0.6 kcal/mol, activation energy 94.0 ± 0.7 kcal/mol
CCC(C)(Cl)C1CCC1
  C/C=C(\C)C1CCC1.Cl   energy change 20.9 ± 0.6 kcal/mol, activation energy 49.3 ± 0.6 kcal/mol
  C=C(CC)C1CCC1.Cl   energy change 21.9 ± 0.6 kcal/mol, activation energy 50.6 ± 0.6 kcal/mol
F[C@H]1OC[C@@](F)(Cl)O1
  O=C(Cl)COC(F)F   energy change -1.8 ± 0.6 kcal/mol, activation energy 57.9 ± 0.6 kcal/mol
OC1CSCS1
  O=CCSCS   energy change 12.8 ± 0.4 kcal/mol, activation energy 50.0 ± 0.5 kcal/mol
  O/C=C\SCS   energy change 16.4 ± 0.4 kcal/mol, activation energy 59.5 ± 0.5 kcal/mol
  C1=CSCS1.O   energy change 14.6 ± 0.4 kcal/mol, activation energy 70.2 ± 0.4 kcal/mol
  OCCSC=S   energy change 12.5 ± 0.5 kcal/mol, activation energy 74.7 ± 0.4 kcal/mol
  C=C(O)SCS   energy change 18.9 ± 0.4 kcal/mol, activation energy 82.9 ± 2.0 kcal/mol
  O=C1CSCS1.[H][H]   energy change 18.4 ± 0.4 kcal/mol, activation energy 97.4 ± 0.4 kcal/mol
C=C1C(C)CNOC1(C)C
  CC(C)=C(C)C(C)CN=O   energy change 17.4 ± 0.7 kcal/mol, activation energy 51.1 ± 0.7 kcal/mol
  C=C(C)C(=C)C(C)CNO   energy change 12.6 ± 0.7 kcal/mol, activation energy 69.2 ± 0.7 kcal/mol
  CC(C)=C1CCC1C.N=O   energy change 45.8 ± 0.7 kcal/mol, activation energy 102.7 ± 0.7 kcal/mol
COC1NN1.N=C1NC=C1F
  COC1=[NH+]N1.[NH-]C1=C(F)CN1   energy change 48.8 ± 2.1 kcal/mol, activation energy 51.9 ± 2.2 kcal/mol
CSC(C)/C(O)=N\O
  CSC(C)C(=O)NO   energy change -8.4 ± 0.6 kcal/mol, activation energy 40.3 ± 0.6 kcal/mol
  C/C=C(\O)NO.C=S   energy change 41.1 ± 0.6 kcal/mol, activation energy 51.0 ± 0.6 kcal/mol
  C/C=C(\O)N=O.CS   energy change 31.4 ± 0.6 kcal/mol, activation energy 52.0 ± 0.6 kcal/mol
  C.CS/C=C(\O)N=O   energy change 27.5 ± 0.6 kcal/mol, activation energy 74.2 ± 0.6 kcal/mol
  C.CS/C=C(/O)N=O   energy change 32.2 ± 0.6 kcal/mol, activation energy 82.8 ± 0.6 kcal/mol
FC(F)(F)OC1CSCS1
  C1=[S+]CSC1.[O-]C(F)(F)F   energy change 41.0 ± 0.7 kcal/mol, activation energy 41.8 ± 0.7 kcal/mol
  [CH2-][S+]1SCC1OC(F)(F)F   energy change 44.1 ± 0.7 kcal/mol, activation energy 66.8 ± 2.1 kcal/mol
  FC(F)(F)O/C=C\SCS   energy change 19.0 ± 0.7 kcal/mol, activation energy 74.0 ± 0.7 kcal/mol